Addition, calculated (gas phase, no zero-point energy; relative to separate molecules; closed-shell steps only; machine-learned potential)

barrier in eV
C=C=CCOC.C=[N+](C)[O-] → C=C=CC(CN(C)O)OC: 1.99 ± 0.03
C1=CCC=C1.C=C=CCO → C/C(=C\CO)C1C=CC=C1: 1.34 ± 0.02
C=NC(=O)F.C=NCCN → C=NC(CN)C/N=C(\O)F: 2.01 ± 0.03
C=C=CSC.O=CO → CS/C=C(/C)OC=O: 1.99 ± 0.02
CC(C)=NC=S.CPC1=C(C)C1 → C/P=C1/CC1(C)SCN=C(C)C: 0.80 ± 0.04
C=C=CC(F)(F)F.C=COC → COC(C)CC#CC(F)(F)F: 1.73 ± 0.03
C=C=CCC(C)=O.C=P → C=C=CCC(C)OP=C: 1.76 ± 0.03
C=C=C[SiH3].C=COC → C#C[C@H]([SiH3])[C@H](C)OC: 1.68 ± 0.02
C=CNCON.O=CC1C=C1O → NOC/N=C/C[C@H]1[C@H](O)[C@@H]1C=O: 1.12 ± 0.04
C=C=COC(C)=O.CCO → CCOC/C=C/OC(C)=O: 2.03 ± 0.02
C=C=CCO.CS → C=CC(CO)SC: 1.81 ± 0.02
BO.C=C=COC(F)(F)F → C=C(BO)COC(F)(F)F: 0.73 ± 0.03
C=C=Cc1ccc(Cl)cc1.O → C=C=CC1=C[C@H](O)[C@@H](Cl)C=C1: 3.24 ± 0.03
C#CC=C=C.C=P → C#CC#CCPC: 0.62 ± 0.02
C=C=Cc1ccccc1.Cl → C=C(Cl)Cc1ccccc1: 1.84 ± 0.03
C=C=CC(=O)OC.c1c[nH]cn1 → COC(=O)/C=C\CC1C=NC=N1: 2.04 ± 0.04
BrCC1C=CN1.OC#CCP → O=C=C(CP)[C@H]1C[C@H](CBr)N1: 0.27 ± 0.03
C=C=CCC.CS → C=C(CCC)SC: 2.07 ± 0.02
C=C=CO.Nc1ccccc1 → C=C[C@H](O)[C@H]1C=CC=CC1=N: 1.65 ± 0.03
C=C=CCC(=O)O.CBC → CB(C)C/C=C\CC(=O)O: 0.12 ± 0.03
C=C=CCl.C=CO → O=CCC/C=C\Cl: 1.13 ± 0.02
C1=CCC=C1.C=C=CC(N)=O → C=CC(C(N)=O)C1C=CC=C1: 1.27 ± 0.03
C=C=CS(C)=O.O=CO → C=C=C[S+]([CH2-])OC(O)O: 1.89 ± 0.03
C=C=CSC.C=CN(C)C → CSC#CCCCN(C)C: 1.46 ± 0.03
C=C=CSC.C=CO → CS/C=C(\C)CC=O: 1.04 ± 0.02